Calculated reactions (gas phase, electronic energies; machine-learned potential)

reaction, barrier (kJ/mol)
CC(O)(F)C=C=O>>C/C(O)=C\C(=O)F  136 ± 2
CC(O)(F)C=C=O>>CC(=O)C=C=O.F  142 ± 2
CC(O)(F)C=C=O>>C/C(F)=C\C(=O)O  188 ± 2
CC(O)(F)C=C=O>>C#CO.CC(=O)F  209 ± 2
CC(O)(F)C=C=O>>CC(O)=C=C=O.F  218 ± 2
CC(O)(F)C=C=O>>C=C=O.CC(=O)F  235 ± 2
C/C=C1/SN(C)C(C)C1=S>>C=CC1=C(S)C(C)N(C)S1  113 ± 3
C/C=C1/SN(C)C(C)C1=S>>C=NC(C)C(=S)C(=S)CC  197 ± 3
C/C=C1/SN(C)C(C)C1=S>>CC1C(=S)C2(CC2)SN1C  248 ± 9
C/C=C1/SN(C)C(C)C1=S>>C=CC(=S)/C(=C\C)SNC  286 ± 3